Computed reactions and their energies (gas phase, no zero-point energy; products apart; from a machine-learned potential, ±0.6 kcal/mol)

Reactions of COC(N)(S)N=C=O

| product | reaction energy (kcal/mol) |
|---|---|
| CO/C(N)=N\C(=O)S | -11 |
| COC(N)=S.N=C=O | -9 |
| COC(N)=S.N#CO | 16 |
| COC(=N)S.N#CO | 28 |
| COC(=N)N=C=O.S | 4 |
| CO.NC(=S)N=C=O | -1 |